Computed reactions, easiest found (gas phase, no zero-point energy; reactants and products apart; closed-shell steps only)

Reactant: CN1C[C@H](N)[C@H](N)C1
Product: CN1C=CC(N)C1.N
Barrier: 76.3 ± 0.6 kcal/mol
Reaction energy: 11.4 ± 0.6 kcal/mol

Reactant: CN1C[C@H](N)[C@H](N)C1
Product: C[NH+]1[CH-]C(N)C(N)C1
Barrier: 77.2 ± 0.6 kcal/mol
Reaction energy: 51.7 ± 0.6 kcal/mol

Reactant: CN1C[C@H](N)[C@H](N)C1
Product: CN(C)CC(N)C=N
Barrier: 94.3 ± 0.6 kcal/mol
Reaction energy: 13.6 ± 0.6 kcal/mol

Reactant: CN1C[C@H](N)[C@H](N)C1
Product: CN1CCC(N)(N)C1
Barrier: 109.2 ± 0.6 kcal/mol
Reaction energy: -4.6 ± 0.6 kcal/mol

Reactant: C=CN(O)[C@H]1CO[C@H]1C
Product: C=CN(O)/C=C\C.C=O
Barrier: 66.2 ± 0.7 kcal/mol
Reaction energy: 13.3 ± 0.6 kcal/mol

Reactant: C=CN(O)[C@H]1CO[C@H]1C
Product: C=CN(O)C=C.CC=O
Barrier: 66.6 ± 0.6 kcal/mol
Reaction energy: 3.7 ± 0.6 kcal/mol

Reactant: C=CN(O)[C@H]1CO[C@H]1C
Product: C=C/N=C/COC(C)O
Barrier: 74.0 ± 2.1 kcal/mol
Reaction energy: -45.0 ± 0.6 kcal/mol

Reactant: C=CN(O)[C@H]1CO[C@H]1C
Product: C=C/N=C\C(C)OCO
Barrier: 79.1 ± 0.6 kcal/mol
Reaction energy: -38.4 ± 0.6 kcal/mol

Reactant: C=CN(O)[C@H]1CO[C@H]1C
Product: C=CN(O)[C-]1C[OH+]C1C
Barrier: 86.5 ± 0.6 kcal/mol
Reaction energy: 80.8 ± 0.6 kcal/mol

Reactant: C=C=C=C(N=C)C(C)S
Product: CC(S)C1=NCCC#C1
Barrier: 35.2 ± 0.7 kcal/mol
Reaction energy: 10.4 ± 0.6 kcal/mol

Reactant: C=C=C=C(N=C)C(C)S
Product: C=C=C[C@]1(N=C)S[C@@H]1C
Barrier: 42.3 ± 0.7 kcal/mol
Reaction energy: -10.3 ± 0.6 kcal/mol

Reactant: C=C=C=C(N=C)C(C)S
Product: C=C=C1SC(C)/C1=N/C
Barrier: 52.8 ± 2.1 kcal/mol
Reaction energy: -15.6 ± 0.6 kcal/mol

Reactant: C=C=C=C(N=C)C(C)S
Product: C=CC#CN=C.C=CS
Barrier: 58.8 ± 0.6 kcal/mol
Reaction energy: 23.0 ± 0.6 kcal/mol

Reactant: C=C=C=C(N=C)C(C)S
Product: C=N/C(C#CC)=C(\C)S
Barrier: 58.8 ± 0.6 kcal/mol
Reaction energy: -17.4 ± 0.6 kcal/mol

Reactant: C=C=C=C(N=C)C(C)S
Product: C=C=C1/C(=N/C)C1(C)S
Barrier: 60.1 ± 2.1 kcal/mol
Reaction energy: 17.8 ± 0.7 kcal/mol

Reactant: C=NC(C)(C)N.N#CC(=S)SN
Product: CC(C)(N)N1CN=C=C(SN)S1
Barrier: 31.5 ± 0.9 kcal/mol
Reaction energy: 21.9 ± 0.8 kcal/mol

Reactant: C=NC(C)(C)N.N#CC(=S)SN
Product: C=NC(C)(C)NSC(=C=N)SN
Barrier: 43.2 ± 0.8 kcal/mol
Reaction energy: 16.4 ± 0.9 kcal/mol

Reactant: C=C(/C=C/CC)/C(S)=C/S
Product: CC/C=C/C(C)=C(/S)C=S
Barrier: 34.6 ± 0.7 kcal/mol
Reaction energy: -6.2 ± 0.7 kcal/mol

Reactant: C=C(/C=C/CC)/C(S)=C/S
Product: CC/C=C/C(C)=C(\S)C=S
Barrier: 60.0 ± 0.7 kcal/mol
Reaction energy: -6.3 ± 0.7 kcal/mol

Reactant: C=C(C)NCC.N=C1CC1O
Product: CCN[C@H](C)CO[C@@H]1CC1=N
Barrier: 66.2 ± 0.8 kcal/mol
Reaction energy: -7.6 ± 0.8 kcal/mol

Reactant: CC(N)O/C(O)=C(/N)CN
Product: CC(N)O.NCC(N)=C=O
Barrier: 53.0 ± 0.7 kcal/mol
Reaction energy: 24.9 ± 0.7 kcal/mol

Reactant: CC(N)O/C(O)=C(/N)CN
Product: CC(N)O/C([O-])=C(/[NH3+])CN
Barrier: 64.1 ± 2.1 kcal/mol
Reaction energy: 9.0 ± 0.7 kcal/mol

Reactant: C[C@]1(Cl)SNC[C@H]1F
Product: C[C-]1C(F)CN[S+]1Cl
Barrier: 36.2 ± 0.6 kcal/mol
Reaction energy: 21.8 ± 0.6 kcal/mol

Reactant: C[C@]1(Cl)SNC[C@H]1F
Product: C=C1SNCC1F.Cl
Barrier: 42.9 ± 0.6 kcal/mol
Reaction energy: 16.1 ± 0.6 kcal/mol

Reactant: C[C@]1(Cl)SNC[C@H]1F
Product: CC1(Cl)C=CNS1.F
Barrier: 70.1 ± 0.6 kcal/mol
Reaction energy: 8.3 ± 0.6 kcal/mol

Reactant: C[C@]1(Cl)SNC[C@H]1F
Product: C[C@](F)(Cl)[C@@H]1CNS1
Barrier: 82.1 ± 0.6 kcal/mol
Reaction energy: 14.8 ± 0.6 kcal/mol

Reactant: C[C@]1(Cl)SNC[C@H]1F
Product: C[C@@]1(Cl)C[C@H](F)NS1
Barrier: 90.4 ± 0.6 kcal/mol
Reaction energy: -4.3 ± 0.6 kcal/mol

Reactant: S=C1C=NC1
Product: C=NC=C=S
Barrier: 31.8 ± 0.4 kcal/mol
Reaction energy: 0.6 ± 0.4 kcal/mol

Reactant: S=C1C=NC1
Product: [C-]#[N+]CC=S
Barrier: 66.8 ± 2.1 kcal/mol
Reaction energy: -2.4 ± 0.3 kcal/mol

Reactant: S=C1C=NC1
Product: C1=N[C@H]2S[C@@H]12
Barrier: 68.2 ± 2.0 kcal/mol
Reaction energy: 14.5 ± 0.4 kcal/mol

Reactant: S=C1C=NC1
Product: SC1=CN=C1
Barrier: 87.2 ± 0.4 kcal/mol
Reaction energy: 35.9 ± 0.4 kcal/mol

Reactant: CCOC(=O)C(C=N)CC
Product: C=C.CCC(C=N)C(=O)O
Barrier: 54.3 ± 0.7 kcal/mol
Reaction energy: 18.7 ± 0.7 kcal/mol

Reactant: CCOC(=O)C(C=N)CC
Product: CCOC(=O)/C(=C\N)CC
Barrier: 60.3 ± 0.7 kcal/mol
Reaction energy: -8.0 ± 0.7 kcal/mol

Reactant: CCOC(=O)C(C=N)CC
Product: C/C=C/C(=O)OCC.C=N
Barrier: 78.4 ± 0.7 kcal/mol
Reaction energy: 25.4 ± 0.7 kcal/mol

Reactant: CCOC(=O)C(C=N)CC
Product: C#N.CCCC(=O)OCC
Barrier: 95.8 ± 0.8 kcal/mol
Reaction energy: 8.1 ± 0.7 kcal/mol

Reactant: CCOC(=O)C(C=N)CC
Product: CC=O.CCC([C]O)C=N
Barrier: 108.2 ± 0.7 kcal/mol
Reaction energy: 84.3 ± 0.7 kcal/mol

Reactant: BC(C)C[SiH3].NN1[SiH2]C1S
Product: B[C@H](C)C[SiH2]N(N)[C@@H]([SiH3])S
Barrier: 18.5 ± 0.7 kcal/mol
Reaction energy: -43.8 ± 0.7 kcal/mol

Reactant: C=C1CC(=N)S1.C=NC(=O)O
Product: C=C1C/C(=[NH+]\C/N=C(\[O-])O)S1
Barrier: 5.7 ± 0.8 kcal/mol
Reaction energy: 3.0 ± 0.8 kcal/mol

Reactant: C=C1CC(=N)S1.C=NC(=O)O
Product: N=C1CC2(CN=C(O)OC2)S1
Barrier: 27.8 ± 0.8 kcal/mol
Reaction energy: -26.4 ± 0.8 kcal/mol